Lowest calculated barriers found (gas phase, electronic energies; products in contact; machine-learned potential, ±0.3 kcal/mol)

reaction, barrier, reaction energy (kcal/mol)
COC(=O)CO[O-]>>COC([O-])(O)C=O  20.3  -69.1
COC(=O)CO[O-]>>COC(=O)C([O-])O  20.3  -72.0
COC(=O)CO[O-]>>COOCC(=O)[O-]  41.7  -28.5
COC(=O)CO[O-]>>C1OO1.CO[C-]=O  45.3  34.6
CO[O-]>>C=O.[OH-]  31.2  -33.6
CC(=O)OCO[O-]>>C=C([O-])OCOO  9.7  -6.5
CC(=O)OCO[O-]>>CC(=O)OC=O.[OH-]  31.1  -38.7